Loss of nitrogen, calculated barrier and reaction energy (gas phase, no zero-point energy; products apart; machine-learned potential, ±0.6 kcal/mol)

barrier, reaction energy in kcal/mol
N=NC1=NCCC=C1 → C1=CCCCN=1.N#N: 49.9, -12.3
C=CC(N=N)OC → C/C=C/OC.N#N: 12.0, -56.9
N=NC1=NCCC=C1 → N#N.[C]1C=CCCN1: 24.1, -15.8
C=CC(N=N)OC → C=C[CH-][OH+]C.N#N: 35.7, 20.2